Computed reactions and barriers (gas phase, no zero-point energy; products apart; closed-shell steps only)

reactant: C=C=CC(=C=[NH:1])/N=[CH:2]/C
product: C=C=C/C(C#[N:1])=N/[CH2:2]C
bonds: broken N1–H3; formed C2–H3
barrier: 127 ± 3 kJ/mol
reaction energy: -111 ± 3 kJ/mol

reactant: C/C=N/[C:3](=C=[NH:4])C=[C:2]=[CH2:1]
product: C/C=N/[C:3]1(C#[N:4])C=[C:2]1[CH3:1]
bonds: broken N4–H5; formed C1–H5, C2–C3
barrier: 148 ± 3 kJ/mol
reaction energy: -64 ± 3 kJ/mol

reactant: C=[C:1]=CC(=C=N)/N=[CH:2]/C
product: C=[C:1]1C=C(C#[NH+])[N-][CH:2]1C
bonds: formed C1–C2
barrier: 167 ± 9 kJ/mol
reaction energy: 36 ± 9 kJ/mol

reactant: C=C=C[C:1](/N=C/C)=[C:2]=[NH:3]
product: C=C=C[C:1]1(/N=C/C)[CH:2]=[N:3]1
bonds: broken N3–H4; formed C1–N3, C2–H4
barrier: 241 ± 3 kJ/mol
reaction energy: 54 ± 3 kJ/mol

reactant: C/N=C/[C:1](ON)([CH3:2])[F:3]
product: C/N=C/[C:1](ON)=[CH2:2].[FH:3]
bonds: broken C1–F3, C2–H4; formed F3–H4
barrier: 209 ± 2 kJ/mol
reaction energy: 81 ± 2 kJ/mol

reactant: CC(F)(O[NH2:3])/[CH:2]=[N:1]/C
product: C[C@@]1(F)O[NH:3][C@H:2]1[NH:1]C
bonds: broken N3–H4; formed N1–H4, C2–N3
barrier: 223 ± 2 kJ/mol
reaction energy: 23 ± 2 kJ/mol